Hydrogen transfer between molecules: 9 computed examples (electronic energies, gas phase; relative to separate molecules; closed-shell steps only; machine-learned potential)

(barrier; eV)
NC(S)=C=C=S.OC(S)C#CS>>OC(S)C#C[S-].[NH2+]=C(S)C=C=S  -0.13 ± 0.04
CC1N=CN=N1.Cc1cnoc1O>>CC1N=CN=[NH+]1.Cc1cnoc1[O-]  0.58 ± 0.04
C/C(F)=C/SS.C1=CCNNC=1>>C/C(F)=C/S[S-].C1=CCN[NH+]=C1  -0.11 ± 0.04
CCNC(F)=S.COC(Cl)N=O>>CC/N=C(/F)[S-].COC(Cl)[NH+]=O  1.61 ± 0.09
C=C/N=C(/C)S.CN1C=C1N=O>>C=C/N=C(/C)[S-].CN1CC1=[N+]=O  0.36 ± 0.09
CC(=C=O)SS.N=CPN>>C/C(=C/[O-])SS.N=CP=[NH2+]  1.79 ± 0.09
C/N=C1/CN2NN12.N=C=CC(N)=S>>C/N=C1/C=[N+]2NN12.N=C/C=C(/N)[S-]  2.29 ± 0.10
CC(=C=N)NN.O=C(F)PCF>>C/C(C=N)=[NH+]\N.[O-]/C(F)=P/CF  0.59 ± 0.04
CC1=CSNO1.CCC#CN=O>>C=C1C=[S+]NO1.CCC#C[N-]O  1.46 ± 0.09